Isomers by computed energy, kcal/mol (gas phase, electronic energies; best shapes found; from a machine-learned potential, ±0.5 kcal/mol)

NSC1=CCC(=O)S1 < NSc1ccc(O)s1 < NSC(=S)/C=C\C=O < NSC(=S)CC=C=O
0.0, 3.9, 19.7, 20.4

CC(=O)OCN < C=C(O)OCN < CC1(O)NCO1
0.0, 26.9, 28.2

C[C@@H](NC=N)[C@@H](O)CN < C[C@H]1NCNO[C@H]1CN < CC1NC[NH+]([O-])C1CN
0.0, 40.7, 53.5

CSCOC(C)=O < CC1(O)CSCO1 < CC(=O)CSCO < C=C(O)OCSC
0.0, 5.0, 11.5, 26.5